Loss of water, calculated (gas phase, electronic energies; products apart; closed-shell steps only; ±0.7 kcal/mol)

barrier, reaction energy in kcal/mol
NC(O)CCc1ccccc1 | N=CCCc1ccccc1.O | 56 | 13
NC(O)(F)Cc1ccc(C(F)(F)F)cc1 | N/C(F)=C\c1ccc(C(F)(F)F)cc1.O | 68 | 23
N#CCC(N)(O)C(F)F | N#CCC(=N)C(F)F.O | 63 | 17
CS(=O)CC(N)O | CS(=O)/C=C/N.O | 61 | 16
COc1ccc(CC(N)(O)[SiH3])cc1 | COc1ccc(CC(=N)[SiH3])cc1.O | 52 | 9
COCC(N)(O)CN | COCC(=N)CN.O | 53 | 15
COCCC(N)(O)CN | COCCC(=N)CN.O | 57 | 16
C#CCCC(N)(O)P(C)C | C#CCCC(=N)P(C)C.O | 52 | 11
CC#CC(N)(O)CC(C)=O | CC#CC(=N)CC(C)=O.O | 57 | 11
NC(O)(Cc1cccs1)c1ccco1 | N=C(Cc1cccs1)c1ccco1.O | 52 | 10
C=CCCC(N)(O)S | C=CCCC(N)=S.O | 35 | -2
CSC(N)(O)Cc1ccc(C)cc1 | CSC(=N)Cc1ccc(C)cc1.O | 55 | 7
CSCC(N)(O)C#N | CSCC(=N)C#N.O | 58 | 11
CSC(N)(O)CP(C)C | CSC(=N)CP(C)C.O | 51 | 7
NC(O)(CCl)Cc1ccncc1 | N/C(=C\Cl)Cc1ccncc1.O | 59 | 14